Calculated relative energies of isomers, kcal/mol (gas phase, no zero-point energy; best shapes found; ±0.6 kcal/mol)

CCC(=N)C(C)(N)C#N  0.0
CCC(=N)C(C)NC#N  3.7
CC/C(N)=C(\C)NC#N  7.3
CC/C(N)=C1\CN[C]N1  26.1
CC/C([NH-])=C(\C)NC#[NH+]  61.8